Retro-[4+2] cycloaddition: 6 computed examples (gas phase, no zero-point energy; products apart; closed-shell steps only; ±0.7 kcal/mol)

barrier, reaction energy in kcal/mol
CC1=C=C(CO)CSC1 → C=C(C#CC)CO.C=S: 36.6, +24.7
CC(C)C1C=CNC=C1 → C#C.CC(C)/C=C\C=N: 85.7, +57.6
CC(=O)CC1C=CNC=C1 → C#C.CC(=O)C/C=C\C=N: 83.7, +59.2
CN1C=C(Br)SCO1 → C/N=C/C(=S)Br.C=O: 12.9, -10.4
O=C1NC(F)=NCC1O → C=NC(=N)F.O=C=CO: 75.3, +75.3
CP(C)C1C=CNC=C1 → C#C.CP(C)/C=C\C=N: 87.1, +58.3